Calculated reaction path (electronic energies, gas phase; from a machine-learned potential, ±3 kJ/mol)

CCN(C)CC#CCCN → C=C=CCCN.C=NCC

26
reactant, positions in Å
C 0.67 -3.73 -0.42
C 0.37 -2.46 0.34
N 1.53 -1.58 0.45
C 1.90 -1.02 -0.83
C 1.31 -0.53 1.44
C 0.21 0.39 1.13
C -0.72 1.12 0.84
C -1.80 2.03 0.48
C -1.29 3.26 -0.28
N -2.42 4.12 -0.61
H 0.88 -3.54 -1.47
H 1.53 -4.24 0.01
H -0.18 -4.40 -0.38
H 0.06 -2.72 1.36
H -0.48 -1.93 -0.12
H 2.74 -0.34 -0.70
H 1.08 -0.46 -1.30
H 2.22 -1.80 -1.51
H 2.23 0.03 1.54
H 1.11 -1.01 2.40
H -2.33 2.36 1.37
H -2.53 1.51 -0.14
H -0.61 3.81 0.36
H -0.71 2.92 -1.15
H -2.09 5.00 -1.00
H -2.99 3.69 -1.33

26
transition state, 206 kJ/mol above the reactant
C 0.98 -3.82 -0.15
C 0.32 -2.61 0.49
N 1.22 -1.45 0.45
C 1.38 -0.91 -0.73
C 0.96 -0.41 1.80
C -0.10 0.47 1.50
C -0.67 0.81 0.37
C -1.59 1.96 0.08
C -0.83 3.10 -0.59
N -1.74 4.18 -0.95
H 1.14 -3.67 -1.21
H 1.95 -4.01 0.31
H 0.35 -4.70 -0.01
H 0.09 -2.81 1.53
H -0.62 -2.37 -0.02
H 2.04 -0.06 -0.84
H -0.34 0.22 -0.52
H 0.87 -1.31 -1.60
H 1.92 0.08 1.91
H 0.79 -1.15 2.58
H -2.05 2.32 0.99
H -2.39 1.63 -0.59
H -0.10 3.48 0.12
H -0.27 2.70 -1.44
H -1.22 4.96 -1.33
H -2.37 3.88 -1.68

26
product, 55 kJ/mol relative to the reactant
C 2.29 -3.30 -0.66
C 1.46 -2.17 -0.06
N 2.30 -1.02 0.23
C 2.00 0.07 -0.35
C -0.14 -0.43 2.66
C -0.90 -0.08 1.65
C -1.65 0.27 0.64
C -2.08 1.68 0.35
C -1.44 2.23 -0.92
N -1.97 3.56 -1.21
H 2.69 -3.01 -1.63
H 3.12 -3.54 0.00
H 1.67 -4.19 -0.80
H 1.02 -2.50 0.88
H 0.63 -1.90 -0.73
H 2.61 0.95 -0.16
H -1.96 -0.50 -0.06
H 1.14 0.16 -1.02
H 0.94 -0.44 2.56
H -0.58 -0.71 3.60
H -1.84 2.33 1.19
H -3.17 1.70 0.23
H -0.37 2.32 -0.76
H -1.59 1.51 -1.73
H -1.52 3.95 -2.02
H -2.95 3.51 -1.43

Bond lengths, start to saddle to product (Å; atoms in order): N3–C5 1.46, 1.72, 3.50; C4–H17 1.10, 2.06, 4.01; C7–H17 3.21, 1.13, 1.09